Calculated reactions, lowest barriers found (gas phase, electronic energies; reactants and products apart; closed-shell steps only)

# C#CC(=S)CC(C)=O
  C#CC(=C)S.C=C=O   activation energy 219 ± 2 kJ/mol, energy change +123 ± 2 kJ/mol  (loss of ketene)
  C#CC(=S)/C=C(/C)O   activation energy 246 ± 2 kJ/mol, energy change -4 ± 2 kJ/mol  ([1,3] hydrogen shift)
  C#CC(=S)CC(=C)O   activation energy 292 ± 2 kJ/mol, energy change +44 ± 2 kJ/mol  ([1,3] hydrogen shift)
  Cc1cc(=S)cco1   activation energy 310 ± 2 kJ/mol, energy change -163 ± 2 kJ/mol
  CC12C=C=C(C1)SO2   activation energy 330 ± 2 kJ/mol, energy change +290 ± 2 kJ/mol
  O=C1CC=C=C(S)C1   activation energy 356 ± 3 kJ/mol, energy change +23 ± 2 kJ/mol

---

# ClC=C(Cl)Cl.S=C1CSCO1
  ClC(Cl)C(Cl)SC1=CSCO1   activation energy 145 ± 3 kJ/mol, energy change -54 ± 3 kJ/mol  (addition)
  ClCC(Cl)(Cl)SC1=CSCO1   activation energy 157 ± 3 kJ/mol, energy change -51 ± 3 kJ/mol  (addition)
  SC1(C(Cl)=C(Cl)Cl)CSCO1   activation energy 252 ± 4 kJ/mol, energy change -31 ± 3 kJ/mol  (addition)

---

# C/C=C/C=O.N#CN1NC(=O)S1
  CC1C=COC(N2NC(=O)S2)=N1   activation energy 85 ± 4 kJ/mol, energy change -119 ± 4 kJ/mol  ([4+2] cycloaddition)
  CC(CC=O)N1C(=O)SN1C#N   activation energy 205 ± 4 kJ/mol, energy change -88 ± 4 kJ/mol  (addition)

---

# C[Si@@]1(F)CC[C@]12C[C@@H](P)CO2
  C[C@@]1(OCC=P)CC[Si@@]1(C)F   activation energy 351 ± 9 kJ/mol, energy change +77 ± 3 kJ/mol